Loss of hydrogen cyanide, calculated barrier and reaction energy (gas phase, electronic energies; products apart; closed-shell steps only)

barrier, reaction energy in kcal/mol
C=C(N)C(=O)OC=N → C#N.C=C(N)C(=O)O: 25.2 ± 0.6, 2.1 ± 0.6
C=C(N)C(=O)OC=N → C#N.CC(=[NH2+])C(=O)[O-]: 40.8 ± 0.6, 15.5 ± 0.6
C=NCC(=C(C)C)C(C)C → C#N.C=C(C(C)C)C(C)C: 44.3 ± 0.7, 0.7 ± 0.7
C=C[C@@]1(N=C)CO[C@@H]1S → C#N.C/C=C1/COC1S: 45.8 ± 0.6, 1.5 ± 0.6
C=C/C(=C/C)C(C#N)NC → C#N.C=CC(C=C)=CNC: 48.9 ± 0.7, 21.8 ± 0.7
C=NC1(C#N)CCC1=O → C#N.N#CC1=C(O)CC1: 52.4 ± 0.6, 8.4 ± 0.6
C/C=C(\C(O)C#N)C(C)(C)O → C#N.C=C/C(=C/O)C(C)(C)O: 62.5 ± 0.8, 28.3 ± 0.8
[C-]#[N+]CNC=N → C#N.C=NC=N: 79.7 ± 2.0, 11.0 ± 0.4